[1,3] hydrogen shift, calculated barrier and reaction energy (electronic energies, gas phase; closed-shell steps only; ±0.6 kcal/mol)

barrier, reaction energy in kcal/mol
C#CCC(=O)/C=C(/[O-])CC(C)C | C#C/C=C(/[O-])CC(=O)CC(C)C | 61.4 | 3.8
C/N=C(/CC(=S)Cl)NC | CNC(=CC(=S)Cl)NC | 41.7 | -16.4
NC(=S)CCF | N=C(S)CCF | 40.2 | 12.1
NC(=S)Cc1ccc(N)cc1 | N=C1C=CC(CC(N)=S)=CC1 | 81.5 | 27.5
C=C(N)C(F)C#CCC=O | C=C(N)C(F)C#C/C=C/O | 64.4 | 3.9
C=C(O)C(=O)C(C)Cl | C=C(O)/C(O)=C(/C)Cl | 75.3 | 14.0
CC(=S)NC(=O)C=C=O | C/C(S)=N\C(=O)C=C=O | 36.0 | 9.2
C/N=C(/NC(C)C)C(C)C | C[N-]C([NH2+]C(C)C)=C(C)C | 75.4 | 50.7
NC(=O)CC(N)=S | NC(=S)/C=C(/N)O | 63.7 | 18.4
COCCC(N)=S | COC/C=C(/N)S | 64.2 | 18.9